Calculated relative energies of isomers, eV (gas phase, electronic energies; best shapes found)

| isomer | energy |
|---|---|
| C=C1C[C@@](C)(N)[C@](C)(Br)C1 | 0.00 |
| C#CCC(C)(N)C(C)(C)Br | 1.26 ± 0.03 |
| C#CC(C)(N)CC(C)(C)Br | 1.48 ± 0.03 |

---

| isomer | energy |
|---|---|
| CC(=S)C1=CC(C)(C)S1 | 0.00 |
| CC(=S)C(=S)C=C(C)C | 0.06 ± 0.03 |
| C=C(S)C1=CC(C)(C)S1 | 0.24 ± 0.03 |
| C/C(S)=C1\S[C@@]2(C)C[C@@H]12 | 0.58 ± 0.03 |

---

| isomer | energy |
|---|---|
| C=N/C(C)=C(/C)C=N | 0.00 |
| C=N/C(C)=C(\C)C=N | 0.00 |
| C=NC(=C)C(C)C=N | 0.23 ± 0.03 |
| C=NC1(C)NC=C1C | 0.70 ± 0.03 |
| CN1[C@]2(C)C=N[C@]12C | 1.63 ± 0.03 |

---

| isomer | energy |
|---|---|
| CC(CCl)(CCl)C(=O)F | 0.00 |
| CCC(Cl)(CCl)C(=O)F | 0.03 ± 0.03 |
| CCCC(Cl)(Cl)C(=O)F | 0.29 ± 0.03 |

---

| isomer | energy |
|---|---|
| CC(=N)CCC(C)=O | 0.00 |
| C[C@@H]1CC[C@]2(C)ON12 | 1.68 ± 0.02 |
| C=C1CCC(C)N1O | 1.77 ± 0.02 |

---

| isomer | energy |
|---|---|
| CC1=COC(C)(C)O1 | 0.00 |
| CC1(C)OC1(C)C=O | 0.45 ± 0.01 |
| C=C=COC(C)(C)O | 1.24 ± 0.02 |